Isomers by computed energy, kJ/mol (gas phase, electronic energies; best shapes found; ±2 kJ/mol)

C/C=C(C)\C(=C/C)OC  0
C=C/C(OC)=C(/C)CC  13
CCC1(C)CC=C1OC  27
C/C=C(/OC)C1(C)CC1  37
C=C[C-]([O+]=C)C(C)CC  190

CC/C=N/N=C\O  0
CCC/N=N\C=O  85
C=N/N=C\OCC  89

OCC(CBr)SBr  0
OC(Br)CSCBr  2
OCC(Br)SCBr  15

CC[C@H]1OC[C@@H](Cl)[C@@H]1C  0
CC[C@H]1O[C@](C)(Cl)[C@@H]1C  34
C=C(Cl)[C@H](C)[C@H](O)CC  36
CC[C@H]1O[C@@](C)(Cl)[C@@H]1C  37

CNSC(F)C1=NOCC1  0
C=C/C(=N\O)C(F)SNC  41
C/C=C(\N=O)C(F)SNC  90

C=C(N)/C(=C/C)OCC  0
C=C(N)/C(=C\C)OCC  7
CCOC1=C(N)CC1C  31
CCOC(=C=N)C(C)C  55